Isomers by computed energy, kJ/mol (gas phase, no zero-point energy; best shapes found; ±2 kJ/mol)

| isomer | energy |
|---|---|
| CS(=O)(=O)CC=S | 0 |
| CS(=O)(=O)/C=C\S | 3 |
| CS(=O)(O)=CC=S | 131 |
| C=S(=O)(O)CC=S | 195 |
| C=S(C)(=O)OC=S | 202 |
| C=S1(=O)CC(S)O1 | 206 |